Calculated reaction energies (electronic energies, gas phase; reactants and products apart; from a machine-learned potential, ±0.8 kcal/mol)

From NC/C(F)=C\Cl.O=C=C(Br)C=O
  O=CC(Br)C(=O)NC/C(F)=C\Cl   reaction energy -38.8 kcal/mol  (addition)
  O=CNC/C(F)=C\Cl.OC#CBr   reaction energy 25.6 kcal/mol
  N/C=C(\F)C(Cl)C=O.O=C=CBr   reaction energy 1.4 kcal/mol
  NC[C@](F)(OC#CBr)[C@@H](Cl)C=O   reaction energy 17.9 kcal/mol
  NC[C@](F)(C=O)[C@@H](Cl)OC#CBr   reaction energy 24.5 kcal/mol